Calculated relative energies of isomers, kcal/mol (gas phase, electronic energies; best shapes found; ±0.6 kcal/mol)

C=NC1=CSNCC1 < C1CC2=NCC2SN1 < C=NC(C=S)CC=N < C=C/C(=C\SN)N=C < C=NSCC(=C)N=C
0, 7, 10, 13, 18

CP1NCCCCN1 < CPNCCCC=N ≈ CPNCC/C=C/N < C/P=N/CCCCN
0, 23, 23, 28

C/C(Cl)=C(/C)C#N < CC#C/C(Cl)=N/C < C=NC=C=C(C)Cl < CN=C=C=C(C)Cl < C=C(Cl)C#CNC < C=N[C]/C=C(\C)Cl
0, 37, 45, 46, 50, 52

C[Si](C)(C)[C@@H]1C[C@@H]2C[C@@H]2C1(F)F < C=C(C/C=C/[Si](C)(C)C)C(F)F < C[Si](C)(C)C/C=C/CC=C(F)F ≈ C[Si](C)(C)/C=C/[C@@H]1C[C@@H]1C(F)F < CC(C=C(F)F)/C=C/[Si](C)(C)C < C[Si](C)(C)/C=C/C(F)C/C=C/F
0, 12, 16, 16, 17, 19

C=C/C=C/C=C/CCCCl < C=CCC/C=C\C(=C)CCl < C=CC/C=C/[C@@H]1C[C@H]1CCl < C[C@H]1C[C@@H]1/C=C1\C[C@H]1CCl
0, 10, 16, 29

CC(/C=C/C=S)c1ccc(C#N)cc1 ≈ N#Cc1ccc(CC/C=C/C=S)cc1 < N#Cc1ccc([C@@H]2C[C@H]2/C=C\S)cc1 < N#CC1=CC/C(=C/CC=C=CS)C=C1
0, 0, 9, 49

CC(=O)/C=C/CC/C=C/C(C)C < CC(=O)/C=C\C/C=C\CC(C)C < CC(=O)C[C@@H]1C[C@@H]1/C=C/C(C)C
0, 3, 7

C=C1CN=C(/C=N\O)O1 < C=C/C=N\C(=O)/C=N\O < C=C1CN/C(=C\N=O)O1 < C=C1CN=C([C]NO)O1 < C=C(O)CN=C=CN=O
0, 9, 12, 35, 40

NC(/C=N/S)=C/Cl < NC(=C\Cl)/C=N/S < N[C@@]1(S)C=N[C@H]1Cl < NC1(Cl)C=[N+]([S-])C1 < NC1=CN(S)C1Cl
0, 1, 6, 15, 22

C=C/C(C)=C\c1ccc(C)cc1 < C=CC(=C)Cc1ccc(C)cc1 < C=C[C@@H]1C[C@@H]1c1ccc(C)cc1
0, 3, 12